Calculated reactions (gas phase, electronic energies; relative to separate molecules; products apart, ions in contact; closed-shell steps only)

reactant: CS(=O)C[S:1](=O)(Cl)=[O:2].C[BH2:3]
product: CS(=O)C[SH:1](=O)(Cl)[O:2][BH:3]C
bonds: broken B3–H4; formed S1–H4, O2–B3
barrier: 22.1 ± 0.7 kcal/mol
reaction energy: -6.0 ± 0.7 kcal/mol

reactant: CS(=O)[CH2:1][S:2](=O)(Cl)=[O:3].C[BH2:4]
product: CS(=O)[CH3:1].C[BH:4][O:3][S:2](=O)Cl
bonds: broken C1–S2, B4–H5; formed C1–H5, O3–B4
barrier: 39.0 ± 0.7 kcal/mol
reaction energy: -48.7 ± 0.7 kcal/mol

reactant: CS([CH2:1]S(=O)(Cl)=[O:2])=[O:3].C[BH2:4]
product: C[S+]([CH:1]=S(=O)(Cl)[O:2][BH2-:4]C)[OH:3]
bonds: broken C1–H5; formed O2–B4, O3–H5
barrier: 58.5 ± 0.7 kcal/mol
reaction energy: +8.7 ± 0.8 kcal/mol

* * *

reactant: [O-][C:1](Cc1ccncc1)([OH:2])[O:3]O
product: O=[C:1](Cc1ccncc1)[O-:2].O[OH:3]
bonds: broken C1–O3, O2–H4; formed H4–O3
barrier: 11.5 ± 0.9 kcal/mol
reaction energy: -20.2 ± 0.8 kcal/mol

reactant: [O-][C:1](O)(C[c:2]1ccncc1)[O:3]O
product: O=[C:1](O)C[C:2]1([O:3]O)C=C[N-]C=C1
bonds: broken C1–O3; formed C2–O3
barrier: 26.9 ± 0.8 kcal/mol
reaction energy: +21.0 ± 0.8 kcal/mol

* * *

reactant: O=S(=O)(Cl)C[CH:1]=[CH2:2].[N+](#[CH:3])[O-:4]
product: O=S(=O)(Cl)C[CH:1]1[CH2:2][O:4]N=[CH:3]1
bonds: formed C1–C3, C2–O4
barrier: 13.3 ± 0.7 kcal/mol
reaction energy: -43.4 ± 0.7 kcal/mol

reactant: C=CC[S:1](=O)(Cl)=[O:2].[N+](#[CH:3])[O-:4]
product: C=CC[S:1]1(=O)(Cl)[O:2][CH:3]=N[O:4]1
bonds: formed S1–O4, O2–C3
barrier: 40.5 ± 0.7 kcal/mol
reaction energy: +5.0 ± 0.7 kcal/mol

reactant: C#[N+:2][O-:3].C=C[CH2:1]S(=O)(=O)Cl
product: C#[N:2].C=C[CH:1](S(=O)(=O)Cl)[OH:3]
bonds: broken C1–H4, N2–O3; formed C1–O3, H4–O3
barrier: 68.1 ± 0.7 kcal/mol
reaction energy: -47.3 ± 0.7 kcal/mol

reactant: C#[N+:3][O-:4].C=CC[S:1](=O)(Cl)=[O:2]
product: C#[N:3].C=CC[S:1]1(=O)(Cl)[O:2][O:4]1
bonds: broken N3–O4; formed S1–O4, O2–O4
barrier: 74.7 ± 0.7 kcal/mol
reaction energy: +46.9 ± 0.7 kcal/mol

* * *

reactant: CC(C)[C:4]#C[NH:3][CH2:2][CH3:1]
product: CC(C)[CH:4]=C=[NH:3].[CH2:1]=[CH2:2]
bonds: broken C1–H5, C2–N3; formed C4–H5
barrier: 49.2 ± 0.6 kcal/mol
reaction energy: +9.0 ± 0.6 kcal/mol

reactant: CC(C)[C:3]#[C:2]NC[CH3:1]
product: CC(C)/[CH:3]=[C:2]1/NC[CH2:1]1
bonds: broken C1–H4; formed C1–C2, C3–H4
barrier: 85.2 ± 2.1 kcal/mol
reaction energy: -12.2 ± 0.6 kcal/mol

* * *

reactant: CN(C(=O)C[C:2](C)=[O:3])[CH2:1]S(C)(=O)=[O:4]
product: CN1C(=O)C[C:2](C)([OH:3])[O:4]S(C)(=O)=[CH:1]1
bonds: broken C1–H5; formed C2–O4, O3–H5
barrier: 50.8 ± 0.9 kcal/mol
reaction energy: +40.7 ± 0.9 kcal/mol

reactant: CC(=O)CC(=O)N(C)[CH2:1]S(C)(=O)=[O:2]
product: CC(=O)CC(=O)N(C)[CH:1]=S(C)(=O)[OH:2]
bonds: broken C1–H3; formed O2–H3
barrier: 60.8 ± 0.9 kcal/mol
reaction energy: +44.1 ± 0.9 kcal/mol

reactant: CC([CH2:1]C(=O)N(C)CS(C)(=O)=O)=[O:2]
product: C/C(=[CH:1]/C(=O)N(C)CS(C)(=O)=O)[OH:2]
bonds: broken C1–H3; formed O2–H3
barrier: 63.1 ± 0.9 kcal/mol
reaction energy: -3.4 ± 0.9 kcal/mol

reactant: CC(=O)C[C:1](N(C)CS(=O)([CH3:3])=[O:4])=[O:2]
product: CC(=O)C[C:1]1([OH:2])N(C)CS(=O)(=[CH2:3])[O:4]1
bonds: broken C3–H5; formed C1–O4, O2–H5
barrier: 66.0 ± 0.9 kcal/mol
reaction energy: +55.5 ± 0.9 kcal/mol

reactant: CC(=O)CC(=O)N(C)CS(=O)([CH3:1])=[O:2]
product: CC(=O)CC(=O)N(C)CS(=O)(=[CH2:1])[OH:2]
bonds: broken C1–H3; formed O2–H3
barrier: 66.6 ± 0.9 kcal/mol
reaction energy: +46.5 ± 0.9 kcal/mol

reactant: CC(=O)CC(=O)N(C)[CH2:1][S:2](=O)(=O)[CH3:3]
product: CC(=O)CC(=O)N(C)[CH:1]=[S:2](=O)=O.[CH4:3]
bonds: broken C1–H4, S2–C3; formed C3–H4
barrier: 97.4 ± 2.2 kcal/mol
reaction energy: +42.5 ± 0.9 kcal/mol

* * *

reactant: CC(=O)CC[S:1](=O)(=O)[Cl:2].[OH2:3]
product: CC(=O)CC[S:1](=O)(=O)[OH:3].[ClH:2]
bonds: broken S1–Cl2, O3–H4; formed S1–O3, Cl2–H4
barrier: 43.9 ± 0.7 kcal/mol
reaction energy: -8.9 ± 0.7 kcal/mol

reactant: C[C:1](CCS(=O)(=O)Cl)=[O:2].[OH2:3]
product: C[C:1](CCS(=O)(=O)Cl)([OH:2])[OH:3]
bonds: broken O3–H4; formed C1–O3, O2–H4
barrier: 44.2 ± 0.7 kcal/mol
reaction energy: -9.1 ± 0.7 kcal/mol

reactant: CC(=O)CC[S:1](=O)(Cl)=[O:2].[OH2:3]
product: CC(=O)CC[S:1](=O)(Cl)([OH:2])[OH:3]
bonds: broken O3–H4; formed S1–O3, O2–H4
barrier: 46.6 ± 0.7 kcal/mol
reaction energy: +34.7 ± 0.7 kcal/mol

reactant: CC(=O)C[CH2:1][S:2](=O)(=O)Cl.[OH2:3]
product: CC(=O)C[CH3:1].O=[S:2](=O)(Cl)[OH:3]
bonds: broken C1–S2, O3–H4; formed C1–H4, S2–O3
barrier: 102.9 ± 0.8 kcal/mol
reaction energy: +5.4 ± 0.7 kcal/mol

* * *

reactant: C=C(OC)C([CH:2](CC)[BH2:1])=[NH:3]
product: C=C(OC)/C(=[CH:2]/CC)[NH:3][BH2:1]
bonds: broken B1–C2; formed B1–N3
barrier: 14.2 ± 0.7 kcal/mol
reaction energy: -33.5 ± 0.7 kcal/mol

reactant: B[CH:1](CC)C(=N)[C:2](OC)=[CH2:3]
product: B[C@:1]1(CC)C(=N)[C@@:2]1(OC)[CH3:3]
bonds: broken C1–H4; formed C1–C2, C3–H4
barrier: 57.5 ± 0.7 kcal/mol
reaction energy: +19.7 ± 0.7 kcal/mol

reactant: CCC(C(C(OC)=[CH2:3])=[NH:2])[BH2:1]
product: CCC1C([NH2:2])=C(OC)[CH2:3][BH:1]1
bonds: broken B1–H4; formed B1–C3, N2–H4
barrier: 71.0 ± 0.7 kcal/mol
reaction energy: -21.9 ± 0.7 kcal/mol

reactant: B[CH:1](CC)[C:2](C(=C)OC)=[NH:3]
product: B[CH2:1]CC.C=C(OC)[C:2]#[N:3]
bonds: broken C1–C2, N3–H4; formed C1–H4
barrier: 90.7 ± 0.8 kcal/mol
reaction energy: +10.4 ± 0.7 kcal/mol

* * *

reactant: C=[C:1](C#[C:2]CN)[O:3][CH3:4]
product: C=[C:1]=C=[CH:2]CN.[O:3]=[CH2:4]
bonds: broken C1–O3, C4–H5; formed C2–H5
barrier: 57.5 ± 0.6 kcal/mol
reaction energy: +22.9 ± 0.6 kcal/mol

reactant: COC(C#C[CH2:2]N)=[CH2:1]
product: COC(=C=C=[CH:2]N)[CH3:1]
bonds: broken C2–H3; formed C1–H3
barrier: 62.0 ± 0.6 kcal/mol
reaction energy: +1.9 ± 0.6 kcal/mol

reactant: COC(C#[C:2]C[NH2:3])=[CH2:1]
product: COC(=C=[C:2]1C[NH:3]1)[CH3:1]
bonds: broken N3–H4; formed C1–H4, C2–N3
barrier: 68.5 ± 0.7 kcal/mol
reaction energy: +19.2 ± 0.6 kcal/mol